Calculated relative energies of isomers, kJ/mol (gas phase, no zero-point energy; best shapes found; ±2 kJ/mol)

CN/C(=N\S)C(O)=S < OC1(S)CN/C1=N\S < OC1([S-])CN/C1=[NH+]\S
0, 83, 132